Calculated reactions, lowest barriers found (gas phase, no zero-point energy; relative to separate molecules; products apart, ions in contact; closed-shell steps only; from a machine-learned potential)

reaction, barrier, reaction energy (kJ/mol)
BCC(C)=N.CCC(O)=S >> BCC(C)(N)SC(=O)CC  -3 ± 3  -89 ± 3
BCC(C)=N.CCC(O)=S >> BCC(C)(N)S/C(O)=C\C  95 ± 3  -30 ± 3
BCC(C)=N.CCC(O)=S >> C/C=C(/O)S[NH+]1[BH2-]CC1C  196 ± 3  11 ± 3
CB/C=C1/CC=C1C >> C=CC(C)=C=CBC  160 ± 2  15 ± 2
CB/C=C1/CC=C1C >> C#CC/C=C(/C)BC  192 ± 2  58 ± 2
CB/C=C1/CC=C1C >> CBCC1=CC=C1C  378 ± 2  171 ± 2
O=C(O)N1CCN=N1 >> C1CNN=N1.O=C=O  186 ± 2  -5 ± 2
O=C(O)N1CCN=N1 >> C1=NN=NC1.O=CO  348 ± 2  118 ± 2
C=C(C)CS.N/N=C/C1=CO1 >> C[C@]1(CS)C[C@@H]2O[C@@]21/C=N/N  63 ± 9  -289 ± 3
CC[C@H]1C=C(C)[C@H](N)O1 >> CCC(O)/C=C(/C)C=N  233 ± 3  45 ± 3
CC[C@H]1C=C(C)[C@H](N)O1 >> C=C.C[C@H]1C=CO[C@H]1N  266 ± 3  125 ± 3
CC[C@H]1C=C(C)[C@H](N)O1 >> CCc1cc(C)co1.N  272 ± 3  8 ± 3
CC[C@H]1C=C(C)[C@H](N)O1 >> C/C=C/C=C(/C)C(N)O  307 ± 3  46 ± 3
CC[C@H]1C=C(C)[C@H](N)O1 >> CC/C=C\C(C)C(N)=O  309 ± 3  -49 ± 3
CC[C@H]1C=C(C)[C@H](N)O1 >> CC.Cc1ccoc1N  311 ± 3  41 ± 3
CC[C@H](C)[C@](C)(O)CO >> CC(=O)CO.CCCC  353 ± 2  37 ± 2
CC[C@H](C)[C@](C)(O)CO >> C.CCC(C)C(=O)CO  362 ± 2  22 ± 2
CC[C@H](C)[C@](C)(O)CO >> C=C(O)CO.CCCC  478 ± 2  92 ± 2
CO[C@]1(C)CS[C@@H](C)N1C >> C=C(CSC(C)NC)OC  289 ± 3  76 ± 3
C1CC2=C(C1)[SiH2]CCO2 >> C=C.O=C1CCCC1=[SiH2]  205 ± 3  211 ± 3
C1CC2=C(C1)[SiH2]CCO2 >> C=C[SiH2]C1CCCC1=O  287 ± 3  13 ± 3
C1CC2=C(C1)[SiH2]CCO2 >> C1C[SiH2][C@]23CC[C@H]2[C@@H]3O1  350 ± 9  155 ± 3
C1CC2=C(C1)[SiH2]CCO2 >> C=C1[SiH2]CCO/C1=C/C  391 ± 3  97 ± 3
C/C(S)=C/CBr.N=C1NNCO1 >> C/C([S-])=C/CBr.[NH2+]=C1NNCO1  38 ± 4  -29 ± 4
C/C(S)=C/CBr.N=C1NNCO1 >> C[C@](S)(/C=C\Br)[C@@]1(N)NNCO1  180 ± 4  -30 ± 4
C/C(S)=C/CBr.N=C1NNCO1 >> CC(S)(CCBr)N1NCOC1=N  207 ± 4  -78 ± 4
CSN1[C@H](C)[C@H]1Cl >> CS/N=C/C(C)Cl  139 ± 9  -87 ± 2
CSN1[C@H](C)[C@H]1Cl >> CS/N=C(\C)CCl  222 ± 2  -101 ± 2
CSN1[C@H](C)[C@H]1Cl >> C=S.C[C@H]1N[C@@H]1Cl  239 ± 2  67 ± 2
C#C/C(C(C)=N)=C(/C)N(C)S >> C/N=C(\C)C(=C=CS)C(C)=N  169 ± 9  -80 ± 3
C#C/C(C(C)=N)=C(/C)N(C)S >> C#C/C(=C(\C)[NH-])C(C)[N+](C)=S  219 ± 9  91 ± 9
C#C/C(C(C)=N)=C(/C)N(C)S >> C#CC(C)(C(C)=N)/C(C)=N\S  278 ± 9  -34 ± 3
C#C/C(C(C)=N)=C(/C)N(C)S >> C=C=C(C(C)=N)C(C)[N+](=C)[S-]  308 ± 3  -24 ± 3
C#C/C(C(C)=N)=C(/C)N(C)S >> CC(=N)C1=C=CCN(S)C1C  308 ± 3  18 ± 3
CC#CCC(=N)O >> CC#CCC(N)=O  147 ± 2  -48 ± 2
CC#CCC(=N)O >> C=C=CC.N=C=O  215 ± 2  35 ± 2
CC#CCC(=N)O >> CC#CCC#N.O  287 ± 2  54 ± 2
CC#CCC(=N)O >> CC#C/C=C(/N)O  288 ± 2  20 ± 2
CC#CCC(=N)O >> CC#CC=C=N.O  355 ± 2  145 ± 2